Easiest calculated reactions found for FC(F)(F)OC1CO1, by partner (gas phase, no zero-point energy; relative to the pair in contact; products in contact; from a machine-learned potential, ±3 kJ/mol)

| partner | products | barrier (kJ/mol) | reaction energy (kJ/mol) |
|---|---|---|---|
| acetate | CC(=O)OCC=O.[O-]C(F)(F)F | 45 | -145 |
| bromide | O=CCBr.[O-]C(F)(F)F | 49 | -72 |
| hydroxide | FC(F)(F)O[C-]1CO1.O | 7 | -26 |
| cyanomethanide | N#CCCC=O.[O-]C(F)(F)F | 28 | -328 |
| acetaldehyde enolate | C=COCC=O.[O-]C(F)(F)F | 39 | -186 |